Lowest calculated barriers found (gas phase, electronic energies; products apart, ions in contact)

**C/C=C(\C#CCO)C(C)CC**
→ C=CC(=C=CCO)C(C)CC: barrier 50 ± 1 kcal/mol   reaction energy +2 ± 1 kcal/mol
→ CC[C@@H]1C[C@@]1(C#CCO)CC: barrier 80 ± 2 kcal/mol   reaction energy +8 ± 1 kcal/mol

* * *

**C=C1NOc2cscc21**
→ C=C([NH-])C1=C[S+]=CC1=O: barrier 29 ± 2 kcal/mol   reaction energy +6 ± 2 kcal/mol
→ C#Cc1cscc1ON: barrier 79 ± 1 kcal/mol   reaction energy +23 ± 1 kcal/mol

* * *

**C=C=NC(C)OCCC**
→ C=C/N=C/C.CCC=O: barrier 43 ± 1 kcal/mol   reaction energy 0 ± 1 kcal/mol
→ CCCOC(C)CC#N: barrier 50 ± 1 kcal/mol   reaction energy -27 ± 1 kcal/mol
→ C=C=N.C=COCCC: barrier 60 ± 1 kcal/mol   reaction energy +22 ± 1 kcal/mol
→ C#C/N=C\C.CCCO: barrier 64 ± 1 kcal/mol   reaction energy +30 ± 1 kcal/mol
→ C=CN1CC1OCCC: barrier 68 ± 2 kcal/mol   reaction energy +15 ± 1 kcal/mol

* * *

**C=CC(S)CC(=C)N**
→ C=C[C@@H]1C[C@](C)(N)S1: barrier 30 ± 1 kcal/mol   reaction energy -4 ± 1 kcal/mol
→ C=C(N)CC/C=C/S: barrier 40 ± 1 kcal/mol   reaction energy -1 ± 1 kcal/mol
→ C[C@@H]1CC(=N)C[C@H]1S: barrier 47 ± 1 kcal/mol   reaction energy -21 ± 1 kcal/mol
→ C[C@@H]1CC(=N)C[C@@H]1S: barrier 49 ± 1 kcal/mol   reaction energy -20 ± 1 kcal/mol
→ C=C1CC(S)CCN1: barrier 62 ± 1 kcal/mol   reaction energy -16 ± 1 kcal/mol

* * *

**C[C@@H]1[C@H]2CO[C@H](O)[C@@H]1C2**
→ C[C@@H]1[C@@H](CO)C[C@H]1C=O: barrier 42 ± 1 kcal/mol   reaction energy +3 ± 1 kcal/mol
→ C[C@H]1CC[C@@H]1COC=O: barrier 83 ± 1 kcal/mol   reaction energy -8 ± 1 kcal/mol

* * *

**C/C(N)=C(/Br)N(C)C**
→ CC(=N)C(Br)N(C)C: barrier 42 ± 1 kcal/mol   reaction energy -2 ± 1 kcal/mol
→ CC(=C=[NH2+])N(C)C.[Br-]: barrier 72 ± 1 kcal/mol   reaction energy +20 ± 1 kcal/mol
→ CBr.CN=C=C(C)N: barrier 82 ± 1 kcal/mol   reaction energy +32 ± 1 kcal/mol

* * *

**CC/N=C/C(C)=C(\O)C#N**
→ CCN/C=C(/C)C(=O)C#N: barrier 5 ± 1 kcal/mol   reaction energy -4 ± 1 kcal/mol
→ CC/N=C/C(C)=C=O.[C-]#[NH+]: barrier 91 ± 1 kcal/mol   reaction energy +43 ± 1 kcal/mol

* * *

**C[C@@H](O)[C@H]1S[C@@]1(N)N=S**
→ C[C@@H](O)[C@H]1SSN=C1N: barrier 14 ± 2 kcal/mol   reaction energy -45 ± 2 kcal/mol
→ C[C@@H](O)[C@@H]1SN=C(N)S1: barrier 28 ± 2 kcal/mol   reaction energy -45 ± 2 kcal/mol
→ C[C@H]1OSN[C@]2(N)S[C@H]12: barrier 42 ± 2 kcal/mol   reaction energy -16 ± 2 kcal/mol
→ CC(=O)CC(N)([S-])[NH+]=S: barrier 53 ± 2 kcal/mol   reaction energy -6 ± 2 kcal/mol
→ CC(O)/C=C(/N)SN=S: barrier 53 ± 2 kcal/mol   reaction energy +1 ± 2 kcal/mol